Calculated reactions (electronic energies, gas phase; products apart; closed-shell steps only)

C[N:1]1CCCC1[CH2:2]O>>C[NH+:1]1CCCC1[CH-:2]O
broken C2–H3; formed N1–H3
energy change 66.7 ± 0.6 kcal/mol; Ea = 70.3 ± 0.6 kcal/mol

OCC1CC[CH2:3][N:2]1[CH3:1]>>OCC1CC[CH:3]=[N:2]1.[CH4:1]
broken C1–N2, C3–H4; formed C1–H4
energy change 6.1 ± 0.6 kcal/mol; Ea = 85.2 ± 2.1 kcal/mol

CN1CCC[CH:1]1[CH2:2][OH:3]>>CN1CCC[CH2:1]1.[CH2:2]=[O:3]
broken C1–C2, O3–H4; formed C1–H4
energy change 23.8 ± 0.6 kcal/mol; Ea = 96.2 ± 0.6 kcal/mol

C/N=C/C#C[CH:1]([OH:2])[F:3]>>C/N=C/C#C[CH:1]=[O:2].[FH:3]
broken C1–F3, O2–H4; formed F3–H4
energy change 9.1 ± 0.6 kcal/mol; Ea = 46.1 ± 0.6 kcal/mol

C/[N:1]=C/C#[C:2][CH:3](F)[OH:4]>>C[NH:1]C=C=[CH:2][C:3](F)=[O:4]
broken C3–H5, O4–H6; formed N1–H6, C2–H5
energy change -22.8 ± 0.6 kcal/mol; Ea = 75.0 ± 0.6 kcal/mol

C/N=C/C#[C:1][CH:2](F)[OH:3]>>C/N=C/C#[CH:1].F[CH:2]=[O:3]
broken C1–C2, O3–H4; formed C1–H4
energy change 6.1 ± 0.6 kcal/mol; Ea = 78.9 ± 0.6 kcal/mol